Calculated reactions, lowest barriers found (gas phase, no zero-point energy; reactants and products apart; ±0.03 eV)

C#CNCO.C/C=C/SNC

| product | barrier (eV) | reaction energy (eV) |
|---|---|---|
| C/C=C/SNC.C=C=N.C=O | 1.15 | 0.17 |
| CNSCC(C)C=C=NCO | 1.22 | -1.49 |
| C=CC(SNC)C(=C)NCO | 1.44 | -1.88 |
| C#CN(CO)C(C)CSNC | 2.29 | -0.71 |